Reactions found by calculation (gas phase, electronic energies; products apart; closed-shell steps only; machine-learned potential)

CC/[CH:1]=C/C(C)=[C:2](\C)Cl>>CC[C@@H:1]1C=C(C)[C@@:2]1(C)Cl
formed C1–C2
ΔE = 26 ± 3 kJ/mol   barrier 168 ± 3 kJ/mol

CC/C=C/C(C)=[C:1](\[CH3:2])[Cl:3]>>CC/C=C/C(C)=[C:1]=[CH2:2].[ClH:3]
broken C1–Cl3, C2–H4; formed Cl3–H4
ΔE = 131 ± 3 kJ/mol   barrier 282 ± 3 kJ/mol

C/C(Cl)=C(C)\[CH:3]=[CH:2]\C[CH3:1]>>C/C(Cl)=C(/C)[CH2:3][CH:2]1C[CH2:1]1
broken C1–H4; formed C1–C2, C3–H4
ΔE = 47 ± 3 kJ/mol   barrier 369 ± 9 kJ/mol

---

ClN1O[N:1]2C1=N[O:2]2>>ClN1O[N:1]=C1N=[O:2]
broken N1–O2
ΔE = -248 ± 9 kJ/mol   barrier 11 ± 2 kJ/mol

Cl[N:1]1C2=N[O:4][N:3]2[O:2]1>>Cl[N:1]=C(N=[O:4])[N:3]=[O:2]
broken N1–O2, N3–O4
ΔE = -343 ± 9 kJ/mol   barrier 17 ± 2 kJ/mol

---

C=C=C1N(CO)[NH:1][C:2]1(N)[SH:3]>>C=C=C(N(CO)[NH2:1])[C:2](N)=[S:3]
broken N1–C2, S3–H4; formed N1–H4
ΔE = -101 ± 3 kJ/mol   barrier 121 ± 3 kJ/mol

N[C:3]1([SH:4])NN(CO)[C:2]1=C=[CH2:1]>>N[C:3](NN(CO)[C:2]#C[CH3:1])=[S:4]
broken C2–C3, S4–H5; formed C1–H5
ΔE = -110 ± 3 kJ/mol   barrier 152 ± 3 kJ/mol

C=C=C1N(CO)[NH:1][C:2]1(N)[SH:3]>>C=C=C1N(CO)[N:1]=[C:2]1N.[SH2:3]
broken N1–H4, C2–S3; formed S3–H4
ΔE = 43 ± 3 kJ/mol   barrier 159 ± 3 kJ/mol

C=C=[C:1]1N(CO)N[C:2]1(N)[SH:3]>>C=C=[CH:1]N(CO)N[C:2](N)=[S:3]
broken C1–C2, S3–H4; formed C1–H4
ΔE = -122 ± 3 kJ/mol   barrier 197 ± 3 kJ/mol

C=C=C1N(CO)[NH:1][C:2]1(S)[NH2:3]>>C=C=C1N(CO)[N:1]=[C:2]1S.[NH3:3]
broken N1–H4, C2–N3; formed N3–H4
ΔE = 43 ± 3 kJ/mol   barrier 244 ± 3 kJ/mol

---

C#CC(=O)O[CH:1]1C(C)=C[CH2:2]1>>C#CC(=O)O/[CH:1]=C(\C)C=[CH2:2]
broken C1–C2
ΔE = -33 ± 2 kJ/mol   barrier 136 ± 2 kJ/mol

C[C:4]1=[CH:3]CC1OC(C#[CH:1])=[O:2]>>C[C@:4]12[C@@H]3C[C@H:3]1[CH:1]=C=C(O3)[O:2]2
formed C1–C3, O2–C4
ΔE = 164 ± 2 kJ/mol   barrier 271 ± 2 kJ/mol

---

C=NC1=[C:1]([C]F)[CH2:2]1>>C=NC([C:1]#CF)=[CH2:2]
broken C1–C2
ΔE = -233 ± 2 kJ/mol   barrier 18 ± 2 kJ/mol

F[C:2]C1=C(N=[CH2:1])C1>>F[C:2]1=C2CC2=N[CH2:1]1
formed C1–C2
ΔE = -168 ± 2 kJ/mol   barrier 45 ± 2 kJ/mol

C=N[C:1]1=C([C]F)[CH2:2]1>>C=N[C:1]C([C]F)=[CH2:2]
broken C1–C2
ΔE = -23 ± 2 kJ/mol   barrier 98 ± 3 kJ/mol

---

C[C:1]12[CH2:2][O:3][N:4]1[C:5]2=O>>C[CH:1]([CH:2]=[O:3])[N:4]=[C:5]=O
broken C1–C5, C2–H6, O3–N4; formed C1–H6
ΔE = -393 ± 2 kJ/mol   barrier 132 ± 9 kJ/mol

C[C:1]12[CH2:2]O[N:3]1[C:4]2=O>>C[C:1]1=[CH:2]O[NH:3]1.[O+]#[C-:4]
broken C1–C4, C2–H5, N3–C4; formed N3–H5
ΔE = -70 ± 2 kJ/mol   barrier 305 ± 4 kJ/mol

---

CB([SH:1])[CH:2]=O>>CB([S-:1])[C:2]#[O+].[H:3][H:4]
broken S1–H3, C2–H4; formed H3–H4
ΔE = 92 ± 2 kJ/mol   barrier 166 ± 2 kJ/mol

O=C[B:2]([CH3:1])[SH:3]>>O=C[B:2]=[S:3].[CH4:1]
broken C1–B2, S3–H4; formed C1–H4
ΔE = 74 ± 1 kJ/mol   barrier 245 ± 2 kJ/mol

C[B:1]([SH:2])[CH:3]=O>>C[B:1]=[S:2].O=[CH2:3]
broken B1–C3, S2–H4; formed C3–H4
ΔE = 42 ± 1 kJ/mol   barrier 248 ± 2 kJ/mol

S[B:2]([CH3:1])[CH:3]=[O:4]>>S[B:2]1[CH:3]([CH3:1])[O:4]1
broken C1–B2; formed C1–C3, B2–O4
ΔE = -25 ± 2 kJ/mol   barrier 261 ± 1 kJ/mol

S[B:2]([CH3:1])[CH:3]=[O:4]>>S[B:2]1[CH2:1][CH2:3][O:4]1
broken C1–H5, B2–C3; formed C1–C3, B2–O4, C3–H5
ΔE = -87 ± 2 kJ/mol   barrier 311 ± 1 kJ/mol

---

CCC(CC(C)=[C:2]=N)[NH2:1]>>CCC1CC(C)=[C:2]([NH-])[NH2+:1]1
formed N1–C2
ΔE = 55 ± 3 kJ/mol   barrier 87 ± 3 kJ/mol

C[C:2](CC(N)C[CH3:1])=[C:3]=N>>C[C@@:2]1([CH:3]=N)C[C@H](N)C[CH2:1]1
broken C1–H4; formed C1–C2, C3–H4
ΔE = -88 ± 3 kJ/mol   barrier 262 ± 9 kJ/mol

CCC(N)C[C:1](C)=[C:2]=[NH:3]>>CC[C@@H](N)C[C@:1]1(C)[CH:2]=[N:3]1
broken N3–H4; formed C1–N3, C2–H4
ΔE = 67 ± 3 kJ/mol   barrier 279 ± 3 kJ/mol

CC(=C=N)C[CH:2]([CH2:1]C)[NH2:3]>>CC(=C=N)C/[CH:2]=[CH:1]/C.[NH3:3]
broken C1–H4, C2–N3; formed N3–H4
ΔE = 62 ± 3 kJ/mol   barrier 307 ± 3 kJ/mol

CC(=C=N)C[CH:2]([CH2:1]C)[NH2:3]>>CC(=C=N)C[CH:2]=[NH:3].C[CH3:1]
broken C1–C2, N3–H4; formed C1–H4
ΔE = 77 ± 3 kJ/mol   barrier 429 ± 3 kJ/mol

---

CO[CH:1]1[CH2:2]CSC[O:3]1>>CO/[CH:1]=[CH:2]/CSC[OH:3]
broken C1–O3, C2–H4; formed O3–H4
ΔE = 71 ± 2 kJ/mol   barrier 305 ± 2 kJ/mol

CO[CH:1]1CCS[CH2:2][O:3]1>>CO[CH2:1]CCS[CH:2]=[O:3]
broken C1–O3, C2–H4; formed C1–H4
ΔE = 6 ± 2 kJ/mol   barrier 319 ± 2 kJ/mol

COC1OC[S:3][CH2:2][CH2:1]1>>COC(OC[SH:3])[CH:1]=[CH2:2]
broken C1–H4, C2–S3; formed S3–H4
ΔE = 102 ± 2 kJ/mol   barrier 324 ± 9 kJ/mol

C1O[CH:3]([O:2][CH3:1])[CH2:4][CH2:5]S1>>C(O[CH:3]=[O:2])S[CH:5]=[CH2:4].[CH4:1]
broken C1–O2, C3–C4, C5–H6; formed C1–H6
ΔE = 46 ± 2 kJ/mol   barrier 405 ± 2 kJ/mol

---

FC#C[NH:1]/C=C\[N+]#[C-:2]>>FC#C[n:1]1ccn[cH:2]1
broken N1–H3; formed N1–C2, C2–H3
ΔE = -139 ± 2 kJ/mol   barrier 182 ± 2 kJ/mol

---

C[SiH2:1][CH2:2][C:3](=O)[F:4]>>C[SiH2:1][F:4].O=[C:3]=[CH2:2]
broken Si1–C2, C3–F4; formed Si1–F4
ΔE = -4 ± 2 kJ/mol   barrier 144 ± 2 kJ/mol

C[SiH2:1][CH2:2]C(F)=[O:3]>>C[SiH2:1][O:3]C(F)=[CH2:2]
broken Si1–C2; formed Si1–O3
ΔE = 9 ± 2 kJ/mol   barrier 166 ± 2 kJ/mol

C[SiH2][CH2:1][C:2](=O)[F:3]>>C[SiH2][CH:1]=[C:2]=O.[FH:3]
broken C1–H4, C2–F3; formed F3–H4
ΔE = 100 ± 2 kJ/mol   barrier 234 ± 2 kJ/mol

C[SiH2][CH2:1]C(F)=[O:2]>>C[SiH2]/[CH:1]=C(/F)[OH:2]
broken C1–H3; formed O2–H3
ΔE = 89 ± 2 kJ/mol   barrier 302 ± 2 kJ/mol

---

CC[C@@:1](P)([OH:2])[O:3][C@H](C)N>>CC(N)[OH:3].CC[C:1](P)=[O:2]
broken C1–O3, O2–H4; formed O3–H4
ΔE = 33 ± 3 kJ/mol   barrier 198 ± 3 kJ/mol

CC[C@](O)(P)[O:1][C@H:2](C)[NH2:3]>>CCC(O)(P)[OH:1].C[CH:2]=[NH:3]
broken O1–C2, N3–H4; formed O1–H4
ΔE = 65 ± 3 kJ/mol   barrier 205 ± 3 kJ/mol

C[C@H](N)O[C@@:2](P)([CH2:1]C)[OH:3]>>CC(N)O[C:2](P)=[O:3].C[CH3:1]
broken C1–C2, O3–H4; formed C1–H4
ΔE = -15 ± 3 kJ/mol   barrier 343 ± 3 kJ/mol